Computed activation energies (gas phase, no zero-point energy; relative to separate molecules)

{
 "reactant": "CC[C@@H](C)S[C@@H]1N[C@@H]1O",
 "reactions_kj_mol": [
  {
   "product": "CC[C@@H](C)S[C@H](N)C=O",
   "barrier": 225,
   "error": 9
  }
 ]
}


{
 "reactant": "C=C=CC(C)NCO",
 "reactions_kj_mol": [
  {
   "product": "C=C=CC(C)N.C=O",
   "barrier": 171,
   "error": 2,
   "type": "loss of formaldehyde"
  },
  {
   "product": "C=C/C=C\\C.N=CO",
   "barrier": 176,
   "error": 2
  },
  {
   "product": "C#CC.C/C=N\\CO",
   "barrier": 216,
   "error": 2
  },
  {
   "product": "C#C[CH-]C(C)[NH2+]CO",
   "barrier": 223,
   "error": 2,
   "type": "[1,5] hydrogen shift"
  },
  {
   "product": "C=C=CC(C)N=C.O",
   "barrier": 235,
   "error": 2,
   "type": "loss of water"
  },
  {
   "product": "C=C[C@@H]1OCN[C@@H]1C",
   "barrier": 246,
   "error": 2
  }
 ]
}


{
 "reactant": "CB(N)O.CCCC1=CS1",
 "reactions_kj_mol": [
  {
   "product": "CCCC1([NH2+]B(C)O)[CH-]S1",
   "barrier": 120,
   "error": 3,
   "type": "addition"
  }
 ]
}